Lowest calculated barriers found (gas phase, electronic energies; products apart; ±0.5 kcal/mol)

Reactions of C=C1C=CC(O)(OCC)O1

| product | barrier (kcal/mol) | reaction energy (kcal/mol) | kind |
|---|---|---|---|
| C=C(O)/C=C\C(=O)OCC | 33.0 | -10.7 |  |
| CCOC(=O)/C=C\C(C)=O | 44.8 | -13.4 |  |
| C=C1C=C=C(OCC)O1.O | 76.6 | 64.0 | loss of water |

Reactions of C#CC1(C)[BH2-][N+](C)=C1

| product | barrier (kcal/mol) | reaction energy (kcal/mol) | kind |
|---|---|---|---|
| C=C1[C@@H]2[N+](=C)[BH2-][C@]12C | 51.3 | 6.9 |  |

Reactions of C[C@@H]1C[C@H]2[BH2-][O+]=C[C@@H]12

| product | barrier (kcal/mol) | reaction energy (kcal/mol) | kind |
|---|---|---|---|
| C[C@@H]1C[C@H]2BOC[C@@H]12 | 27.1 | -37.2 | hydrogen shift |
| CC1C=COBCC1 | 37.0 | -40.4 |  |